Calculated reactions (electronic energies, gas phase; closed-shell steps only; machine-learned potential, ±0.6 kcal/mol)

reactant: FC(/N=C(/F)[O:2][CH3:1])=[NH:3]
product: FC(/N=C(/F)[NH:3][CH3:1])=[O:2]
bonds: broken C1–O2; formed C1–N3
barrier: 50.0 kcal/mol

reactant: N=[C:3](/N=C(/F)[O:2][CH3:1])[F:4]
product: N=[C:3]=NC(F)=[O:2].[CH3:1][F:4]
bonds: broken C1–O2, C3–F4; formed C1–F4
barrier: 74.9 kcal/mol


reactant: CC/[CH:1]=[N:2]\SC[NH2:3]
product: CC[CH:1]1[NH:2]SC[NH:3]1
bonds: broken N3–H4; formed C1–N3, N2–H4
barrier: 55.2 kcal/mol

reactant: CC/[CH:1]=N\[S:2][CH2:3][NH2:4]
product: CC[CH2:1]N=[S:2].[CH2:3]=[NH:4]
bonds: broken S2–C3, N4–H5; formed C1–H5
barrier: 56.5 kcal/mol


reactant: CP(O)C/C(=C/[SH:3])[S:2][CH3:1]
product: CP(O)CC(C=[S:3])=[S:2].[CH4:1]
bonds: broken C1–S2, S3–H4; formed C1–H4
barrier: 59.5 kcal/mol

reactant: CS/[C:1](=C\[SH:2])CP(C)O
product: CS[CH:1](C=[S:2])CP(C)O
bonds: broken S2–H3; formed C1–H3
barrier: 66.0 kcal/mol